Easiest reactions found, calculated (electronic energies, gas phase; reactants and products apart; closed-shell steps only)

**BC(=C=O)OC.CCc1nc(=O)os1**
1. CCC12N=C(O[BH2-]/C(=[O+]/C)C1=O)OS2; barrier 37.9 ± 1.0 kcal/mol, ΔE +15.3 ± 1.0 kcal/mol  ([4+3] cycloaddition)
2. CCC1N=C(OBC(=C=O)OC)OS1; barrier 59.4 ± 1.0 kcal/mol, ΔE -28.3 ± 1.0 kcal/mol  (addition)
3. BC(OC)C(=O)CCc1nc(=O)os1; barrier 63.9 ± 1.1 kcal/mol, ΔE -15.2 ± 1.0 kcal/mol  (addition)
**C/N=C1\C[C@@H](Cl)[C@@H]1C**
1. C/N=C1\CC=C1C.Cl; barrier 59.2 ± 0.6 kcal/mol, ΔE +18.9 ± 0.6 kcal/mol  (loss of hydrogen chloride)
2. C=N/C(=C\C)CCCl; barrier 60.4 ± 2.1 kcal/mol, ΔE +0.2 ± 0.6 kcal/mol
3. C/N=C1\C=CC1C.Cl; barrier 61.3 ± 0.6 kcal/mol, ΔE +23.6 ± 0.6 kcal/mol  (loss of hydrogen chloride)
4. C=CCl.CC=C=NC; barrier 62.5 ± 0.7 kcal/mol, ΔE +33.8 ± 0.6 kcal/mol  (retro-[2+2] cycloaddition)
5. CNC1=C(C)C(Cl)C1; barrier 83.7 ± 0.6 kcal/mol, ΔE +3.1 ± 0.6 kcal/mol  ([1,3] hydrogen shift)
**CO[C@@H](CS)O[C@@H](C)N**
1. CC=N.COC(O)CS; barrier 49.0 ± 0.6 kcal/mol, ΔE +15.0 ± 0.6 kcal/mol
2. C.COC(CS)OC=N; barrier 92.6 ± 2.1 kcal/mol, ΔE +11.5 ± 0.6 kcal/mol  (loss of methane)
**CC/C(CC(N)O)=N/C**
1. CC/C(CC=O)=N/C.N; barrier 42.8 ± 0.6 kcal/mol, ΔE +11.1 ± 0.6 kcal/mol  (loss of ammonia)
2. C=C(CC)NC.N=CO; barrier 52.2 ± 0.6 kcal/mol, ΔE +12.6 ± 0.6 kcal/mol
3. CC/C(CC=N)=N/C.O; barrier 55.7 ± 0.6 kcal/mol, ΔE +13.2 ± 0.6 kcal/mol  (loss of water)
4. CCC(/C=C/O)=N/C.N; barrier 69.5 ± 0.6 kcal/mol, ΔE +14.9 ± 0.6 kcal/mol  (loss of ammonia)
5. CC/C(C)=N/C.NC=O; barrier 69.8 ± 0.6 kcal/mol, ΔE -1.3 ± 0.6 kcal/mol